Calculated relative energies of isomers, kcal/mol (gas phase, electronic energies; best shapes found; machine-learned potential, ±0.6 kcal/mol)

isomer,energy
N=C(S)C(=O)C/N=N\F,0.0
[O-]C1(F)CNN=[NH+]C1=S,6.0
O=C1CNN(F)NC1=S,15.1
O=C1CNN(F)N=C1S,23.6

isomer,energy
CC#C/C=C1\CCNO1,0.0
CC#CC#CCCNO,22.6
C=C=C=C=CCCNO,34.9

isomer,energy
CN1NC(CO)=NC1C#N,0.0
CN1N/C(=C\O)N=C1C=N,7.4
CN1NC(CO)=NC1=C=N,24.0
C/N=C(/C#[NH+])[N-]C(=N)CO,34.9
C/N=C(\C#[NH+])[N-]C(=N)CO,36.4
C[NH+]1N=C(CO)[N-]C1=C=N,39.6

isomer,energy
CC1NC(=S)N/C1=C/N,0.0
CC1N=C(S)N=C1CN,10.6
CC(N=C=S)C(=N)CN,15.4
CC1N=C(S)N/C1=C/N,15.5
CC(N=C=S)/C(N)=C\N,17.1
CC(/C=C/N)=N/C(=N)S,19.4
CC1N=C([S-])[NH2+]/C1=C/N,34.1
CC1[NH+]=C(S)N/C1=C/[NH-],46.5

isomer,energy
C=N/C=C/C(=O)OC,0.0
COC(=O)C1C=NC1,8.6
C=NC(C=C=O)OC,26.6
CO/C(O)=C/C1C=N1,42.5
C=NC=C=C(O)OC,45.2

isomer,energy
O=C=NC1=NCC1CO,0.0
C=N/C(=C/CO)N=C=O,1.0
O=CN=C=NC/C=C\O,7.7
O=CN=C=NC/C=C/O,7.9
O=C/N=C1\N=CC1CO,20.2

isomer,energy
C/C(O)=C(/N)C=N,0.0
C=C(O)C(=N)CN,4.1
NC1=C(O)CNC1,7.8
CC(=O)C1(N)CN1,11.7
C=C(O)C1(N)CN1,21.6
C=[NH+][C-](N)C(=C)O,38.3

isomer,energy
C/C(C(N)=O)=C(\S)CCCN,0.0
C=C(S)[C@H](C)[C@@]1(N)NCCO1,21.1
C=C1S[C@](N)(OCCN)[C@@H]1C,29.1
C=C(S)/C(C)=C(/N)OCCN,34.9
CC1=C(S)CC1(N)OCCN,39.2

isomer,energy
B1NN=CC12CC2,0.0
N=N/C=C1\BCC1,59.2
BC1([CH-][N+]#N)CC1,60.7

isomer,energy
C=CC(C)(CC)/C(F)=C/N,0.0
CC[C@]1(C)[C@H](C)[C@@]1(F)C=N,2.9
CC[C@]1(C)[C@@H](C)[C@@]1(F)C=N,3.2
C=C[C@](C)(CC)[C@@H](F)[C]N,29.0